Computed reactions, easiest found (gas phase, electronic energies; products apart)

reaction, barrier, reaction energy (eV)
O=C(Br)C(=S)C(=O)C1(S)CO1 >> O=C(Br)C(=S)[C@@]1(O)S[C@]12CO2  1.63 ± 0.04  0.39 ± 0.03
O=C(Br)C(=S)C(=O)C1(S)CO1 >> O=C(Br)C(=S)C(=O)C(=S)CO  1.66 ± 0.03  -0.64 ± 0.03
O=C(Br)C(=S)C(=O)C1(S)CO1 >> O=C=C(S)C(=O)Br.S=C1CO1  1.67 ± 0.03  0.60 ± 0.03
O=C(Br)C(=S)C(=O)C1(S)CO1 >> O=CC(S)C(=O)C(=S)C(=O)Br  1.79 ± 0.10  -0.89 ± 0.03
O=C(Br)C(=S)C(=O)C1(S)CO1 >> O=C1C(=S)[C@@](O)(Br)S[C@]12CO2  1.92 ± 0.04  -0.28 ± 0.03
O=C(Br)C(=S)C(=O)C1(S)CO1 >> O=C(Br)C(=S)C(=O)C(=O)CS  2.11 ± 0.03  -0.98 ± 0.03
O=C(Br)C(=S)C(=O)C1(S)CO1 >> O=C(Br)/C([S-])=C(/O)C1(S)C=[O+]1  2.98 ± 0.09  1.95 ± 0.09